Isomers, calculated energies in kJ/mol (gas phase, no zero-point energy; best shapes found; from a machine-learned potential)

N#CCc1cccc(N[N+](=O)[O-])c1  0
N#CCc1cccc(/N=[N+](\[O-])O)c1  27 ± 4
N#CCC1=CC=CC(=N)C1ON=O  54 ± 4
N#CCC1=CC(=N)C(ON=O)C=C1  58 ± 4
N#CCc1cccc(O[N+](=N)[O-])c1  59 ± 4

CC(C)(C)c1cocn1  0
C=C(C)CC1=NCOC1  94 ± 3
CC1(C)CC12COC=N2  95 ± 3
C=NC1(C=O)CC1(C)C  154 ± 3
CC1(C)CC2=NC1OC2  393 ± 9

C=C(O[SiH3])C(C)(C)O  0
CC1(C)OC1(C)O[SiH3]  17 ± 2
CC(C)(O)C(=O)C[SiH3]  33 ± 2

O=C(F)C1=CC=NCC1(F)S  0
O=C(F)[C@]12CC=NC[C@@]1(F)S2  6 ± 3
O=C(F)[C@]12C=CNC[C@@]1(F)S2  14 ± 3
O=C(F)[C@H]1C=CN=C[C@@]1(F)S  17 ± 3
O=C(F)[C@]12C[C@H]1N=C[C@]2(F)S  40 ± 3

C=C=NN(P)CCC  0
CCCN1N[C]CP1  3 ± 2
C#CNN(P)CCC  77 ± 2

O=C(OO)c1cccc(C[N+](=O)[O-])c1  0
O=NOCc1cccc(C(=O)OO)c1  9 ± 4
C=[N+]([O-])Oc1cccc(C(=O)OO)c1  104 ± 4

CC1=C(C)SCNC1  0
C=NCC(C)C(C)=S  58 ± 2
C=NC/C(C)=C(/C)S  75 ± 2
CC(=S)C1(C)CN1C  121 ± 2
C=C(S)C1(C)CN1C  134 ± 2

C=C[C@](C)(S)[C@@](C)(S)C#N  0
C=C[C@]1(C)SC(=N)[C@]1(C)S  6 ± 3
C=C[C@](C)(S)[C@@]1(C)SC1=N  52 ± 3

NC(=O)/C=N\C(O)=S  0
O=C1CN=C(O)SN1  11 ± 3
NS/C(O)=N\C=C=O  143 ± 3

CC(=O)c1cccc(C)c1  0
Cc1cccc(CC=O)c1  36 ± 2
Cc1cccc(C2CO2)c1  125 ± 2
CC1=C/C(=C/C=O)CC=C1  136 ± 2
CC1=CC2=COCC1C=C2  380 ± 2
CC1=CC2=CCOC1C=C2  385 ± 2